Calculated barriers (gas phase, electronic energies; relative to separate molecules; ±1 kcal/mol)

reaction, barrier (kcal/mol)
C=C/C=C/C(F)(F)F.c1ccncc1 -> C=C[C@H]1[C@H](C(F)(F)F)[C@@H]2C=C[C@H]1N=C2 | 31.4
C=C/C=C/C(F)(F)F.c1ccncc1 -> FC(F)(F)[C@H]1C=CC[C@@H]2C=CN=C[C@@H]21 | 37.9
C=C/C=C/C(F)(F)F.c1ccncc1 -> FC(F)(F)/C=C/C=C/C1C=CCC=N1 | 53.0
C=C/C=C/C(F)(F)F.c1ccncc1 -> FC(F)(F)C=C=CCC1CC=CC=N1 | 60.8
C=C/C=C/C(F)(F)F.c1ccncc1 -> C=C=C[C@H]([C@@H]1CC=CC=N1)C(F)(F)F | 63.2
C=C/C=C/C(F)(F)F.c1ccncc1 -> C=C=C[C@H]([C@H]1C=CC=NC1)C(F)(F)F | 65.6
C=C/C=C/C(F)(F)F.c1ccncc1 -> FC(F)(F)C/C=C/Cc1ccncc1 | 75.3